Isomers by computed energy, kcal/mol (gas phase, no zero-point energy; best shapes found)

isomer,energy
COC(=O)C(CC=O)OC(C)=O,0.0
COC(=O)C(/C=C/O)OC(C)=O,8.3 ± 0.5
COC1=C(OC(C)=O)CC(O)O1,24.4 ± 0.5
C=C(O)OC(CC=O)C(=O)OC,26.7 ± 0.5

---

isomer,energy
COC(F)(C=N)C=O,0.0
CO[C@]1(C=N)O[C@H]1F,14.0 ± 0.6
COC1=CNOC1F,30.7 ± 0.6

---

isomer,energy
O=[N+](O)/C=C(/O)CCO,0.0
O=NOCC(=[OH+])CCO,0.0
O=[N+]([O-])CC(=[OH+])CCO,5.8 ± 0.7
O=[N+](O)C/C(O)=C/CO,11.9 ± 0.7
C=C(O)C[N+](=O)OCO,20.4 ± 0.7
[O-]N(O)CC(=[OH+])CC=[OH+],51.6 ± 2.1

---

isomer,energy
C=C(C)C/C=C\C#N,0.0
C=CC=C=NC(=C)C,26.9 ± 0.6
CC12CCC=CC1=N2,31.9 ± 0.6
CC1=NC2=CC2CC1,43.1 ± 0.6